[4+2] cycloaddition, calculated (gas phase, no zero-point energy; relative to separate molecules; machine-learned potential, ±0.8 kcal/mol)

(reaction energy, barrier; kcal/mol)
BNCC(=C)C.OC#C/N=C/Br | BNC[C@@]1(C)C[C@H](Br)N=C=C1O | -33.0 | 24.8
Cc1oc(=S)osoc1Br.SC#CC#CBr | CC1=C(Br)OSOC2(O1)SC(Br)=C=C=C2S | -11.2 | 24.2
C=CC(=S)CN.FC1=CCOC1 | NCC1=CC[C@@H]2COC[C@]2(F)S1 | -43.3 | 12.0
C=C=C(Br)SC.CCc1ccn(Cl)n1 | CCC1=CC2/C(=C(/Br)SC)CN1N2Cl | -12.0 | 28.4
C=C1C=CN=N1.C=NCC(=S)Cl | C=NC[C@@]1(Cl)CC2=C[C@H](N=N2)S1 | 9.1 | 31.1
C1=C2SC2=NO1.C=C(C#N)CS | SCC1=C=NC23SC2=CON3C1 | 19.1 | 37.8